Isomers, calculated energies in kcal/mol (electronic energies, gas phase; best shapes found; from a machine-learned potential, ±0.5 kcal/mol)

CCCC(=O)OC(=O)CC(C)=O < CCCC(=O)OC(=O)CCC=O < CCCC(=O)OC(=O)/C=C\CO < CCCC(=O)OC(=O)CC1CO1 < CCCC(=O)O/C(O)=C\C1CO1
0, 4, 17, 28, 43